Calculated reactions and barriers (electronic energies, gas phase; products apart; from a machine-learned potential)

reactant: Cc1ccc([N:3](B(O)O)[C:2](=O)[OH:1])[cH:4]c1
product: CC1=C[CH2:4]/C(=[N:3]/B(O)O)C=C1.O=[C:2]=[O:1]
bonds: broken O1–H5, C2–N3; formed C4–H5
barrier: 197 ± 4 kJ/mol
reaction energy: 146 ± 4 kJ/mol

reactant: Cc1ccc([N:3](B(O)O)[C:2](=O)[OH:1])cc1
product: Cc1ccc([NH:3]B(O)O)cc1.O=[C:2]=[O:1]
bonds: broken O1–H4, C2–N3; formed N3–H4
barrier: 218 ± 4 kJ/mol
reaction energy: 14 ± 4 kJ/mol

reactant: OC(NC#[CH:2])=[O:1]
product: Oc1[nH+][c-][cH:2][o:1]1
bonds: formed O1–C2
barrier: 144 ± 2 kJ/mol
reaction energy: 130 ± 2 kJ/mol

reactant: C#C[NH:3][C:2](=O)[OH:1]
product: C#C[NH2:3].O=[C:2]=[O:1]
bonds: broken O1–H4, C2–N3; formed N3–H4
barrier: 197 ± 2 kJ/mol
reaction energy: -8 ± 2 kJ/mol

reactant: C#C[NH:2]C(O)=[O:1]
product: C#C[N:2]=C(O)[OH:1]
bonds: broken N2–H3; formed O1–H3
barrier: 199 ± 2 kJ/mol
reaction energy: 44 ± 2 kJ/mol

reactant: C#C[NH:3][C:2](=O)[OH:1]
product: C#C[N:3]=[C:2]=O.[OH2:1]
bonds: broken O1–C2, N3–H4; formed O1–H4
barrier: 232 ± 2 kJ/mol
reaction energy: 90 ± 2 kJ/mol

reactant: C#[C:3][NH:2]C(O)=[O:1]
product: C#[C:3][O:1]C(O)=[NH:2]
bonds: broken N2–C3; formed O1–C3
barrier: 312 ± 2 kJ/mol
reaction energy: 122 ± 2 kJ/mol

reactant: O=C(O)[NH:1]C#[CH:2]
product: O=C(O)[N:1]=C=[CH2:2]
bonds: broken N1–H3; formed C2–H3
barrier: 325 ± 2 kJ/mol
reaction energy: -27 ± 2 kJ/mol